Partners for O=CCC1CCC1: lowest calculated barriers found (gas phase, no zero-point energy; relative to separate molecules; closed-shell steps only; machine-learned potential)

barrier and reaction energy in eV
formic acid → O=COC(O)CC1CCC1   0.43 ± 0.02   -0.47 ± 0.02
hydrogen bromide → OC(Br)CC1CCC1   0.63 ± 0.03   -0.57 ± 0.02
hydrogen fluoride → OC(F)CC1CCC1   1.44 ± 0.02   -0.50 ± 0.02
methyl vinyl ether → COC(C)O/C=C/C1CCC1   1.66 ± 0.02   -0.49 ± 0.02
pyridine → C1=C[C@H]2N=C[C@@H]1[C@@H](CC1CCC1)O2   1.70 ± 0.04   0.62 ± 0.04
formonitrile oxide → O=CCC1CC=NOCC1   2.81 ± 0.03   -1.88 ± 0.03